Easiest reactions found, calculated (electronic energies, gas phase; reactants and products apart; closed-shell steps only; from a machine-learned potential)

CNCCCC(O)(S)NC
* CNCCCC(=O)NC.S, ΔE = -10.5 ± 0.7 kcal/mol   barrier 22.2 ± 0.7 kcal/mol
* CN.CNCCCC(=O)S, ΔE = +4.3 ± 0.7 kcal/mol   barrier 36.3 ± 0.7 kcal/mol
* CNCCCC(=S)NC.O, ΔE = -10.2 ± 0.7 kcal/mol   barrier 37.8 ± 0.7 kcal/mol
* C/N=C(/S)CCCNC.O, ΔE = +9.1 ± 0.7 kcal/mol   barrier 55.3 ± 0.7 kcal/mol
* CCCNC.CNC(=O)S, ΔE = -6.9 ± 0.7 kcal/mol   barrier 78.1 ± 0.7 kcal/mol

CC1(Cl)C(=S)CCP1N
* C/C(Cl)=C(/S)CCP=N, ΔE = +29.6 ± 0.6 kcal/mol   barrier 37.2 ± 0.7 kcal/mol
* CC1(N)C(=S)CCP1Cl, ΔE = -6.6 ± 0.6 kcal/mol   barrier 40.9 ± 0.7 kcal/mol
* C=C1C(=S)CCP1N.Cl, ΔE = +18.0 ± 0.6 kcal/mol   barrier 53.2 ± 0.7 kcal/mol
* C/C(Cl)=C(/S)C/C=P/N, ΔE = +23.1 ± 0.6 kcal/mol   barrier 53.8 ± 0.7 kcal/mol
* C=C(Cl)C(=S)CCPN, ΔE = +28.3 ± 0.6 kcal/mol   barrier 57.1 ± 0.7 kcal/mol
* CC1(Cl)C(S)=CCP1N, ΔE = +0.2 ± 0.6 kcal/mol   barrier 61.3 ± 0.6 kcal/mol
* NP1CCC(=S)C1CCl, ΔE = +1.5 ± 0.6 kcal/mol   barrier 64.0 ± 0.7 kcal/mol
* NP1CC[C@@]2(S)C[C@@]12Cl, ΔE = +12.3 ± 0.6 kcal/mol   barrier 68.0 ± 2.1 kcal/mol

NC1=C(CF)CC1
* C=C(N)C(=C)CF, ΔE = -6.4 ± 0.5 kcal/mol   barrier 35.1 ± 0.5 kcal/mol
* C=C1CCC1(N)F, ΔE = -5.6 ± 0.5 kcal/mol   barrier 47.4 ± 0.5 kcal/mol
* N=C1CCC1CF, ΔE = -3.8 ± 0.5 kcal/mol   barrier 77.0 ± 0.5 kcal/mol
* CCC(=C=N)CF, ΔE = +0.3 ± 0.5 kcal/mol   barrier 91.9 ± 0.5 kcal/mol
* C=C=C(N)CCF, ΔE = +10.0 ± 0.5 kcal/mol   barrier 100.9 ± 0.5 kcal/mol

CNSN(C)O.F[C@@H]1O[C@H](Cl)S1
* CN(O)SN(C)SC(F)OCCl, ΔE = -9.1 ± 0.8 kcal/mol   barrier 61.3 ± 2.2 kcal/mol